Lowest calculated barriers found (gas phase, electronic energies; reactants and products apart; closed-shell steps only)

product, reaction energy, barrier (kJ/mol)

C/C=C(\Br)C(=N)CO
C/C=C(\Br)C1(N)CO1	+71 ± 2	206 ± 2
C/C=C(Br)/C(N)=C\O	+26 ± 2	290 ± 2
C/C=C\Br.N#CCO	+69 ± 2	425 ± 2
C/C=C(\Br)C=N.C=O	+115 ± 2	442 ± 2


CP[C@@H]1CC[C@@H](N)C1=O
CP1[C@@H]2CC[C@@H](N)[C@@]21O	+75 ± 3	228 ± 9
CPOC1=CCCC1N	+28 ± 3	253 ± 3
CP1CCCC(N)C1=O	-20 ± 3	264 ± 3
CP[C@@H]1CC[C@H]2N[C@]21O	+113 ± 3	284 ± 3
CPC1CCC(N)=C1O	+35 ± 3	293 ± 3
C=CC(PC)C(=O)CN	+85 ± 3	322 ± 3
CPC([C]O)CCC=N	+281 ± 3	345 ± 3
CPCCCC=N.[C-]#[O+]	+85 ± 3	364 ± 3
CCC(PC)C(=O)C=N	+55 ± 3	444 ± 3


C#CC(O)(S)CCC(=C)C
C#CC(=S)CCC(=C)C.O	+34 ± 3	184 ± 3
CC1(CS)C=C=C(O)CC1	-4 ± 3	216 ± 9
C#C.C=C(C)CCC(O)=S	+30 ± 3	292 ± 3
C#C/C(S)=C\CC(=C)C.O	+39 ± 3	296 ± 3
C#C.C=C(C)CCC(=O)S	+21 ± 3	310 ± 3
C=C(C)CCC1(S)OC1=C	+5 ± 3	319 ± 3


CS(=O)CPc1ccc(N)cc1
C=Pc1ccc(N)cc1.CSO	+81 ± 4	105 ± 4
[CH2-][S+](C)OPc1ccc(N)cc1	+78 ± 4	186 ± 4
C=Pc1ccc(N)cc1.C[SH]=O	+132 ± 4	196 ± 4
[CH2-][S+](O)CPc1ccc(N)cc1	+124 ± 4	216 ± 4
CSCP(O)c1ccc(N)cc1	-139 ± 4	369 ± 4


C#CC(C)(CC=N)CCC
C=C=C(C)CC=N.C=CC	+93 ± 3	244 ± 3


C[SiH2][C@@H](OC(=O)C#N)[C@@H](C)O
C/C=C\OC(=O)C#N.C[SiH2]O	-45 ± 3	165 ± 3
C[SiH2][C@H]1O[C@@](O)(C#N)O[C@@H]1C	+16 ± 3	184 ± 3
C/C=C(/OC(=O)C#N)[SiH2]C.O	+56 ± 3	268 ± 3
C[C@@H](O)[C@@H]1OC(=O)C=N[Si@@H]1C	-83 ± 3	279 ± 3
C[C@@H](O)[C@@H]1OC(=C=N)O[Si@@H]1C	+35 ± 3	358 ± 3


N#Cc1ccc(PCB(O)O)cc1
N#CC1=CCC2(C=C1)OB(O)CP2	+108 ± 4	313 ± 4
N#CC1=C[C@@H]2OB(O)CP[C@H]2C=C1	+112 ± 4	346 ± 4


[O-]C12C#S1=[N+]2Br
O=C=NBr.[C-]#[S+]	-112 ± 2	30 ± 2


C#C/N=C/SC.CC[SiH2]C=S
CC[SiH2][C@@H]1SC=C=N[C@@H]1SC	-100 ± 3	50 ± 3
C=C=N[C@@H](SC)[Si@@H](C=S)CC	-151 ± 3	141 ± 3
CC[SiH](C=S)C=C=NCSC	-181 ± 3	145 ± 3


OCCCP
C1COPC1.[H][H]	+27 ± 1	284 ± 1
C=CCP.O	+46 ± 1	299 ± 1
O[PH2]1CCC1	+56 ± 2	301 ± 9
CCCOP	-31 ± 1	343 ± 2
C=CP.CO	+111 ± 1	368 ± 1
O=CCCP.[H][H]	+104 ± 1	388 ± 2
C=O.CCP	+76 ± 1	401 ± 1


CC#C/C=C/C=[OH+]
C=C=C=CCC=[OH+]	+110 ± 1	353 ± 1


CPCC(=O)O
C=C(O)O.C=P	+231 ± 2	241 ± 2
CP1CC1(O)O	+129 ± 2	243 ± 2
C=C(O)OPC	+88 ± 2	264 ± 2
CPC=C(O)O	+83 ± 2	296 ± 2
CPC.O=C=O	-21 ± 2	301 ± 2
CPC=C=O.O	+136 ± 2	334 ± 2
C=PC.O=CO	+129 ± 2	356 ± 2
OC1(O)CPC1	+104 ± 2	364 ± 2